Calculated relative energies of isomers, kJ/mol (gas phase, no zero-point energy; best shapes found; ±2 kJ/mol)

CC(C)=CNC(F)=C=C=O < CC(C)(C#CC(=O)F)C=N < CC(C)(C=N)C(=O)C#CF
0, 1, 129

---

C/C=N\[C@@H](C)[C@@H](C)CN < CCN1NC[C@H](C)[C@@H]1C < CCN1[NH2+]CC(C)[C-]1C
0, 49, 356

---

CCC(C)(Br)C(C)=S < CC(=S)C(C)(C)CBr < C=C(S)C(C)(Br)CC
0, 2, 15

---

CCc1ncccn1 < C/C=C1\N=CC=CN1 < CC=C1N=CCC=N1 < C1=NC2(CC2)N=CC1 < CCC1=NC=C=CN1
0, 99, 113, 158, 244